Calculated relative energies of isomers, kcal/mol (gas phase, electronic energies; best shapes found; from a machine-learned potential, ±0.6 kcal/mol)

| isomer | energy |
|---|---|
| O=C(O)N(CF)CBr | 0 |
| O/C(=N\CBr)OCF | 24 |
| O/C(=N\CF)OCBr | 27 |
| OC1(O)C(F)N1CBr | 48 |

| isomer | energy |
|---|---|
| CO/C(O)=C(\O)SC | 0 |
| CO/C([O-])=C(\O)[SH+]C | 24 |
| CO/C(O)=C(\[O-])[SH+]C | 38 |